Isomers, calculated energies in kcal/mol (electronic energies, gas phase; best shapes found; ±0.7 kcal/mol)

C/C(O)=C/C=S < CC(=O)/C=C\S < C=C(O)/C=C\S < CC(O)=C=CS
0, 2, 16, 31

---

CC(C)(C)/C=C/CC(=O)OC(F)(F)F < CC(C)(C)/C=C/C(=O)COC(F)(F)F < CC(C)(C)/C=C/C(O)=C\OC(F)(F)F < CC(C)(C)C=C=C(O)COC(F)(F)F
0, 12, 22, 36

---

COCC1(C#N)CCC(=N)O1 < COCC(O)(C#N)CCC#N < COCC(O)(C#N)CC=C=N
0, 2, 28

---

C#C[C@@H]1C(=O)S[C@H]1C < C=C=CC(=O)SC=C < CC1C=C=CC(=O)S1
0, 6, 9